Calculated start, saddle point and product (electronic energies, gas phase; from a machine-learned potential, ±0.6 kcal/mol)

C1=NC2CC[BH-]3C1[S+]32 → C1=[N+]=CC2S[BH-]2CC1 (ring opening)

16
reactant, positions in Å
B 0.7 -1.3 0.2
C 1.2 0.2 0.8
C -0.0 1.0 1.1
C -1.2 0.7 0.2
N -0.9 1.0 -1.1
C -0.4 0.0 -1.8
C -0.2 -1.3 -1.1
S -1.4 -1.2 0.3
H 1.1 -2.3 0.7
H 1.7 0.7 -0.0
H 1.8 0.1 1.6
H 0.2 2.1 1.0
H -0.3 0.9 2.2
H -2.2 1.1 0.5
H 0.0 0.1 -2.8
H -0.3 -2.2 -1.7

16
transition state, 21.7 kcal/mol above the reactant
B 0.6 -1.3 0.4
C 1.1 0.2 0.8
C -0.0 1.2 1.1
C -1.1 1.2 0.0
N -0.8 0.9 -1.2
C -0.3 -0.2 -1.7
C -0.4 -1.4 -1.0
S -1.3 -1.5 0.5
H 1.2 -2.2 0.6
H 1.7 0.6 -0.0
H 1.7 0.1 1.7
H 0.3 2.2 1.2
H -0.5 0.9 2.0
H -2.0 1.7 0.2
H 0.2 -0.1 -2.7
H -0.3 -2.3 -1.6

16
product, 16.8 kcal/mol relative to the reactant
B 0.6 -1.3 0.4
C 1.0 0.2 0.8
C -0.1 1.2 1.1
C -0.9 1.5 -0.1
N -1.0 0.8 -1.2
C -0.4 -0.3 -1.6
C -0.5 -1.6 -1.0
S -1.2 -1.8 0.6
H 1.4 -2.1 0.3
H 1.8 0.6 0.1
H 1.6 0.0 1.8
H 0.3 2.2 1.4
H -0.8 0.8 1.9
H -1.6 2.3 -0.0
H 0.2 -0.3 -2.5
H -0.2 -2.4 -1.6

Changing bonds at start, saddle and product (Å; atoms numbered as listed): C4–S8 1.86, 2.74, 3.35